Ring closure (ring of 5), calculated (gas phase, electronic energies; from a machine-learned potential)

barrier, reaction energy in kcal/mol
C#CCO[O-] | [C-]1=COOC1 | 14.8 ± 0.2 | -6.6 ± 0.2
CO/C(=C/C(C)=O)C(F)=S | COC1=CC(C)=[O+]C1(F)[S-] | 9.8 ± 0.7 | 7.9 ± 0.7
C=C=C(N)OC(C)ON | C=[C-][C@@]1(N)[NH2+]O[C@H](C)O1 | 36.1 ± 0.6 | 35.0 ± 0.6
C=CCO[O-] | [CH-]1COOC1 | 17.4 ± 0.2 | 13.4 ± 0.2
C=C(C)CO[O-] | C[C-]1COOC1 | 21.6 ± 0.2 | 18.7 ± 0.3
C=C(C)C(=N)C(=C)SC | C/[S+]=C1/CCC(C)=C1[NH-] | 40.0 ± 0.7 | 18.3 ± 2.1